Partners for CC(=O)OCN=C=S: lowest computed barriers found (electronic energies, gas phase; reactants and products apart; ±0.8 kcal/mol)

diazomethane: CC(=O)OC/N=C1/CN=NS1, barrier 12.3 kcal/mol, ΔE -20.3 kcal/mol
hydrogen bromide: CC(=O)OCNC(=S)Br, barrier 21.6 kcal/mol, ΔE -12.9 kcal/mol
formonitrile oxide: CC1(OCN=C=S)OC=NO1, barrier 21.8 kcal/mol, ΔE -26.4 kcal/mol
2-methoxybutadiene: C=CC1(OC)C/C(=N/COC(C)=O)S1, barrier 24.3 kcal/mol, ΔE -8.1 kcal/mol
acetic acid: CC(=O)OC/N=C(/S)OC(C)=O, barrier 24.9 kcal/mol, ΔE 5.3 kcal/mol
hydrazine: CC(=O)NN.OCN=C=S, barrier 27.4 kcal/mol, ΔE -5.0 kcal/mol
hydrazoic acid: CC(=O)OCNC(=S)N=[N+]=[N-], barrier 33.4 kcal/mol, ΔE -19.0 kcal/mol
hydrogen fluoride: CC(O)(F)OCN=C=S, barrier 33.7 kcal/mol, ΔE 0.3 kcal/mol
cyclopentadiene: CC(=O)OCNC(=S)C1C=CC=C1, barrier 35.7 kcal/mol, ΔE -19.8 kcal/mol
silane: CC(=O)OCN([SiH3])C=S, barrier 36.3 kcal/mol, ΔE -33.6 kcal/mol
1,3-butadiene: CC1(OCN=C=S)CC=CCO1, barrier 37.4 kcal/mol, ΔE -9.0 kcal/mol
water: CC(=O)OC/N=C(\O)S, barrier 39.5 kcal/mol, ΔE -6.4 kcal/mol
pyridine: CC(=O)OCN1C(=S)[C@H]2C=C[C@@H]1N=C2, barrier 41.0 kcal/mol, ΔE 4.9 kcal/mol